Calculated reactions (gas phase, no zero-point energy; reactants and products apart; machine-learned potential)

C1=NCN[SiH2:1]1.C[C:2]1([F:3])CCC1 → C1=NCN[SiH:1]1[F:3].C[CH:2]1CCC1 (exchange): broken Si1–H4, C2–F3; formed Si1–F3, H4–C2; energy change -209 ± 3 kJ/mol, Ea = 214 ± 3 kJ/mol

C[C:3]1(F)CC[CH2:4]1.N1=[CH:1][SiH2]N[CH2:2]1 → C[C@@:3](F)(CC[CH3:4])[C@@H:1]1N=[CH:2]N[SiH2]1 (two become one): broken C2–H5, C3–C4; formed C1–C3, H5–C4; energy change -159 ± 3 kJ/mol, Ea = 320 ± 9 kJ/mol

CC(C1=[N:2]C1)=[CH2:1].CC1(C)C[CH:4]=[CH:3]1 → CC1=C2C[N:2]2[C@H:4]2CC(C)(C)[C@H:3]2[CH2:1]1 ([4+2] cycloaddition): formed C1–C3, N2–C4; energy change -132 ± 4 kJ/mol, Ea = 108 ± 4 kJ/mol